Isomers by computed energy, kJ/mol (electronic energies, gas phase; best shapes found; from a machine-learned potential, ±3 kJ/mol)

isomer,energy
C#C[C@](P)(C(C)=O)[C@](C)(S)Cl,0
C#C[C@](P)(C(=C)O)[C@](C)(S)Cl,68
C#CC(P)(C(C)=O)[C-](C)[SH+]Cl,126